Calculated relative energies of isomers, kJ/mol (electronic energies, gas phase; best shapes found; machine-learned potential, ±3 kJ/mol)

N=CC(O)CC/N=C/N=N  0
N=CC(O)CC/N=C\N=N  11
N=CC1CCN(CN=N)O1  138

C=C1C(Br)=C(NP)/C1=N/O  0
C=C1C(=N/O)/C(=N/P)C1Br  14
C=C1/C(=N\O)[C-]([NH+]=P)C1Br  41
C=C1C(N=O)=C(NP)C1Br  42
C=C(CBr)C(=C=NP)N=O  53
CC1=C(N=O)[C@]2(NP2)[C@@H]1Br  84
CC1=C(Br)C(NP)=C1N=O  129